Isomers, calculated energies in kcal/mol (gas phase, electronic energies; best shapes found; machine-learned potential)

C/C(=C/C(N)=S)C(C)N < C/C(=C\C(N)=S)C(C)N < CC(=C=C(N)S)C(C)N < CC(=C=C([NH3+])[S-])C(C)N
0.0, 3.4 ± 0.6, 31.8 ± 0.6, 49.8 ± 0.6

CSS[C@@]1(O)CO[C@H](N)C1 < CSSC(O)(CO)CC=N < CSSC1(O)CCNOC1 < CONCCC(=O)SSC
0.0, 10.4 ± 0.7, 35.5 ± 0.7, 39.3 ± 0.7

NC(N=O)C(=O)CO < NCC(=O)CON=O < NC/C(O)=C\ON=O < N/C=C(/O)CON=O
0.0, 8.0 ± 0.6, 16.1 ± 0.6, 17.0 ± 0.6

C=C1CC(CC)C(=O)S1 < C=C1CCC(C)C(=O)S1 < C=C1C[C@@H]2[C@H](C)[C@]2(O)S1
0.0, 2.3 ± 0.6, 29.4 ± 0.6

N#CCCC(=O)CC=O < N=C1CCC(=O)C=CO1 < N#C[C@@H]1C[C@@]1(O)CC=O < O=C1CC=C=NC(O)C1
0.0, 5.4 ± 0.6, 21.2 ± 0.6, 32.9 ± 0.6

CC1CC=COC1 < C=C(C)CCC=O < C[C@H]1C[C@H](C=O)C1 < C=C(C)C/C=C\O
0.0, 4.3 ± 0.3, 8.5 ± 0.3, 10.7 ± 0.3

Cc1ccc(CC(=O)CB(O)O)cc1 < Cc1ccc(/C=C(/O)CB(O)O)cc1 < CC1=C[C@@H]2C(=CC1)CC(=O)[C@H]2B(O)O
0.0, 11.8 ± 1.0, 17.1 ± 1.0

BC=C=C1SCCC1=C < C=C=C(SCC)C1=CB1 < BC=C=C(C#C)SCC < B=C/C=C(/C#C)SCC
0.0, 18.1 ± 0.6, 33.9 ± 0.6, 37.4 ± 0.6

C=C(F)C(C)C=O < CC1COC=C1F < C[C@@H]1C[C@]1(F)C=O < C=CC1(F)COC1 < CC1=CC1(F)CO < C[C@@H]1[C@H]2OC[C@@]12F
0.0, 6.4 ± 0.5, 7.4 ± 0.5, 22.9 ± 0.5, 32.8 ± 0.5, 38.2 ± 0.5

COC(=O)/C=C(/C)O < COC(=O)CC(C)=O < COC(=O)/C=C(\C)O < C=C(O)CC(=O)OC < CO/C(O)=C/C(C)=O < C=C1CC(O)(OC)O1
0.0, 3.8 ± 0.3, 8.7 ± 0.3, 12.5 ± 0.3, 22.5 ± 0.3, 39.4 ± 0.3